Computed reactant, transition state and product (gas phase, electronic energies; from a machine-learned potential, ±3 kJ/mol)

C=[N+]([O-])[O-].COCCC=C=O → COCC/C=C(\[O-])C[N+](=O)[O-] (addition)

Reactant (Å):
C 0.70 0.02 1.38
C -0.03 -1.28 1.21
C 0.62 0.75 2.47
O 0.56 1.39 3.45
C -1.11 -1.18 0.15
O -2.17 -0.37 0.64
C -3.02 0.02 -0.41
H 1.26 0.41 0.53
H -0.48 -1.60 2.16
H 0.68 -2.04 0.89
H -1.50 -2.18 -0.08
H -0.67 -0.75 -0.75
H -2.47 0.55 -1.19
H -3.78 0.68 0.02
H -3.52 -0.85 -0.86
C 2.53 1.73 -1.44
N 2.37 0.45 -1.78
O 1.22 -0.11 -1.62
O 3.34 -0.23 -2.25
H 1.66 2.26 -1.09
H 3.50 2.16 -1.59

Transition state (Å), 18 kJ/mol above it:
C 0.79 -0.48 0.21
C -0.20 -1.55 0.58
C 1.00 0.54 1.02
O 0.97 1.26 1.96
C -1.60 -1.28 0.05
O -2.18 -0.24 0.81
C -3.28 0.33 0.17
H 1.30 -0.51 -0.75
H -0.27 -1.67 1.67
H 0.14 -2.51 0.18
H -2.23 -2.18 0.12
H -1.54 -0.99 -1.00
H -2.99 0.79 -0.79
H -3.68 1.11 0.82
H -4.06 -0.41 -0.03
C 2.52 1.75 -0.49
N 3.22 0.80 -1.13
O 2.68 0.19 -2.11
O 4.37 0.46 -0.72
H 1.65 2.12 -1.01
H 3.04 2.30 0.27

Product (Å), at -80 kJ/mol:
C 0.82 -0.30 0.34
C -0.23 -1.19 0.93
C 1.38 0.71 1.06
O 1.18 1.07 2.26
C -1.46 -1.36 0.06
O -2.24 -0.18 0.06
C -3.27 -0.25 -0.88
H 1.12 -0.47 -0.69
H -0.52 -0.79 1.90
H 0.16 -2.21 1.11
H -2.08 -2.20 0.41
H -1.15 -1.59 -0.98
H -2.88 -0.36 -1.90
H -3.83 0.68 -0.82
H -3.95 -1.09 -0.68
C 2.45 1.62 0.40
N 2.82 1.28 -1.00
O 2.18 1.77 -1.92
O 3.75 0.49 -1.17
H 2.06 2.63 0.37
H 3.36 1.55 0.98

Bond lengths, start to saddle to product (Å; atoms in order): C3–C16 4.45, 2.46, 1.55


C/C(OCO)=C(\O)CS → C=O.CC(=O)C(O)CS (loss of formaldehyde)

Reactant (Å):
C 0.58 -2.06 -0.28
C 0.34 -0.59 -0.21
O 0.15 0.07 -1.42
C -1.15 -0.11 -1.94
O -2.13 0.58 -1.21
C 0.36 0.14 0.91
O 0.56 -0.48 2.11
C 0.17 1.62 0.96
S 1.50 2.43 1.91
H 0.90 -2.42 0.69
H -0.32 -2.61 -0.57
H 1.36 -2.27 -1.01
H -1.39 -1.17 -2.00
H -1.14 0.33 -2.93
H -2.26 0.11 -0.38
H 1.00 0.15 2.69
H -0.73 1.87 1.51
H 0.10 2.04 -0.04
H 2.50 2.07 1.09

Transition state (Å), 149 kJ/mol above it:
C 0.77 -2.07 -0.15
C 0.46 -0.61 -0.32
O 0.36 -0.13 -1.50
C -1.43 0.02 -1.90
O -2.06 0.17 -0.80
C -0.03 0.16 0.76
O -0.05 -0.42 2.02
C 0.08 1.66 0.73
S 1.46 2.26 1.76
H 1.10 -2.30 0.86
H -0.12 -2.65 -0.37
H 1.53 -2.34 -0.88
H -1.48 -0.94 -2.40
H -1.28 0.89 -2.54
H -1.22 0.03 0.13
H 0.50 0.14 2.59
H -0.81 2.12 1.16
H 0.19 2.01 -0.30
H 2.43 1.71 1.03

Product (Å), at 3 kJ/mol:
C 1.00 -2.09 0.22
C 0.55 -0.70 -0.12
O 0.88 -0.13 -1.14
C -1.42 0.45 -2.61
O -2.27 0.50 -1.75
C -0.39 -0.01 0.88
O -0.25 -0.53 2.18
C -0.24 1.50 0.85
S 1.36 2.04 1.52
H 1.69 -2.05 1.06
H 0.15 -2.69 0.55
H 1.48 -2.53 -0.65
H -1.13 -0.50 -3.09
H -0.90 1.35 -2.96
H -1.40 -0.26 0.55
H 0.53 -0.10 2.56
H -0.99 1.95 1.49
H -0.36 1.88 -0.16
H 2.10 1.64 0.48

Changing bonds at start, saddle and product (Å; atoms numbered as listed): O3–C4 1.41, 1.84, 2.79; O5–H15 0.96, 1.26, 2.58; C6–H15 2.92, 1.36, 1.09


COC1(N(C)C)CO1 → COC(C=O)N(C)C

Reactant (Å):
C 2.45 -0.41 0.90
O 1.48 -0.34 -0.13
C 0.17 -0.18 0.25
N -0.62 -0.08 -0.92
C -0.27 1.11 -1.69
C -2.05 -0.15 -0.68
C -0.33 -0.65 1.53
O -0.05 0.76 1.31
H 2.26 0.35 1.67
H 3.41 -0.22 0.44
H 2.46 -1.40 1.35
H -0.54 2.03 -1.16
H -0.81 1.08 -2.64
H 0.80 1.11 -1.89
H -2.41 0.64 -0.00
H -2.56 -0.04 -1.63
H -2.32 -1.12 -0.27
H -1.38 -0.88 1.68
H 0.35 -1.14 2.22

Transition state (Å), 143 kJ/mol above it:
C 2.17 -0.55 0.44
O 0.97 -1.30 0.30
C -0.18 -0.62 0.43
N -0.53 0.25 -0.52
C 0.22 0.41 -1.76
C -1.62 1.20 -0.30
C -1.03 -0.96 1.56
O -2.26 -0.69 1.66
H 2.23 -0.15 1.45
H 2.23 0.27 -0.28
H 2.99 -1.24 0.26
H 0.85 1.30 -1.74
H -0.49 0.50 -2.58
H 0.84 -0.47 -1.93
H -1.65 1.48 0.75
H -1.41 2.08 -0.91
H -2.58 0.77 -0.57
H -0.55 -1.77 2.13
H -0.16 -0.01 1.93

Product (Å), at -40 kJ/mol:
C 2.26 -0.78 0.45
O 0.92 -1.21 0.31
C -0.05 -0.22 0.58
N -0.88 0.01 -0.57
C -0.07 0.31 -1.74
C -1.81 1.10 -0.33
C -0.80 -0.75 1.80
O -1.99 -0.89 1.91
H 2.48 -0.49 1.48
H 2.48 0.06 -0.21
H 2.89 -1.62 0.18
H 0.53 1.22 -1.61
H -0.73 0.45 -2.59
H 0.60 -0.52 -1.96
H -2.47 0.86 0.50
H -1.29 2.04 -0.12
H -2.41 1.24 -1.23
H -0.10 -1.05 2.60
H 0.47 0.71 0.89

Bond lengths, start to saddle to product (Å; atoms in order): C3–O8 1.44, 2.41, 2.45; C7–H19 1.08, 1.34, 2.14; C3–H19 2.20, 1.62, 1.11